Computed reactant, transition state and product (gas phase, electronic energies; machine-learned potential, ±0.03 eV)

CC/N=N/C(C)C(=C=N)OC → C=O.CC/N=N/C(C)C#CN (loss of formaldehyde)

Start (Å)
C 2.3 2.7 -1.9
C 0.9 2.0 -2.1
N 0.4 1.7 -0.8
N 0.3 0.5 -0.6
C -0.1 0.2 0.8
C 1.1 -0.1 1.7
C -1.1 -1.0 0.7
C -1.3 -1.7 -0.4
N -1.4 -2.4 -1.4
O -1.6 -1.3 2.0
C -2.4 -2.5 2.0
H 2.6 3.0 -2.9
H 2.2 3.5 -1.3
H 3.0 2.0 -1.5
H 0.2 2.7 -2.5
H 0.9 1.1 -2.7
H -0.7 1.0 1.2
H 0.8 -0.5 2.6
H 1.7 0.8 1.8
H 1.7 -0.9 1.2
H -2.2 -2.1 -2.0
H -1.8 -3.3 1.7
H -2.8 -2.6 3.0
H -3.3 -2.4 1.3

Saddle point (Å), 2.42 eV above the start
C 2.3 3.0 -1.7
C 1.0 2.3 -2.0
N 0.5 1.8 -0.7
N 0.6 0.6 -0.7
C 0.0 0.0 0.6
C 1.2 -0.5 1.4
C -1.0 -1.0 0.3
C -1.4 -1.8 -0.6
N -2.2 -2.9 -0.6
O -1.9 -1.1 1.7
C -2.5 -2.2 2.0
H 2.7 3.5 -2.5
H 2.2 3.8 -0.9
H 3.1 2.3 -1.3
H 0.3 3.0 -2.4
H 1.2 1.5 -2.7
H -0.4 0.9 1.2
H 0.8 -1.0 2.4
H 1.9 0.3 1.7
H 1.7 -1.3 0.8
H -2.9 -2.8 -1.2
H -1.8 -3.0 2.3
H -3.5 -2.2 2.2
H -2.5 -3.1 0.4

Product (Å), 0.62 eV from the start
C 2.3 3.1 -1.6
C 1.2 2.2 -2.1
N 0.5 1.6 -0.9
N 0.7 0.4 -0.8
C 0.0 -0.2 0.4
C 1.1 -0.7 1.3
C -0.9 -1.2 -0.0
C -1.6 -2.1 -0.4
N -2.5 -3.1 -0.9
O -1.8 -0.3 3.2
C -2.3 -1.3 2.7
H 2.8 3.6 -2.4
H 1.9 3.8 -0.9
H 3.1 2.5 -1.1
H 0.5 2.8 -2.6
H 1.6 1.4 -2.7
H -0.5 0.6 0.9
H 0.7 -1.1 2.2
H 1.8 0.1 1.6
H 1.7 -1.5 0.8
H -3.4 -2.8 -0.9
H -1.9 -2.3 2.7
H -3.3 -1.2 2.1
H -2.3 -4.0 -0.5

Bond lengths, start to saddle to product (Å; atoms in order): C7-O10 1.37, 1.64, 3.48; C11-H24 1.09, 1.85, 4.19; N9-H24 3.22, 1.06, 1.01


C=CCN(CSC)C(=O)C=C → C=CCO/C(C=C)=N/CSC ([3,3] sigmatropic shift)

Start (Å)
C 2.7 -2.2 -0.4
C 2.0 -1.2 -0.9
C 0.5 -1.3 -1.2
N -0.3 -0.5 -0.3
C -0.7 0.8 -0.7
S 0.6 2.1 -0.3
C -0.2 3.5 -1.1
C -0.6 -1.1 0.9
O -0.3 -2.2 1.2
C -1.3 -0.2 1.9
C -1.9 -0.8 3.0
H 2.2 -3.2 -0.3
H 3.7 -2.2 -0.2
H 2.5 -0.2 -1.0
H 0.3 -0.9 -2.2
H 0.2 -2.3 -1.2
H -0.9 0.8 -1.8
H -1.6 1.1 -0.2
H -0.4 3.3 -2.2
H 0.4 4.3 -1.0
H -1.2 3.7 -0.6
H -1.2 0.9 1.8
H -1.9 -1.8 3.1
H -2.3 -0.1 3.7

Saddle point (Å), 2.31 eV above the start
C 1.8 -2.5 0.1
C 2.2 -1.4 -0.6
C 1.3 -0.9 -1.5
N -0.3 -0.5 -0.5
C -1.0 0.7 -0.8
S -0.0 2.2 -0.6
C -1.1 3.3 -1.5
C -0.2 -0.9 0.8
O 0.4 -2.0 1.1
C -0.7 -0.1 1.9
C -0.8 -0.6 3.2
H 1.3 -3.3 -0.4
H 2.4 -2.9 1.0
H 2.8 -0.6 -0.1
H 1.4 0.0 -2.0
H 0.8 -1.7 -2.1
H -1.3 0.6 -1.9
H -1.9 0.8 -0.3
H -1.2 3.0 -2.5
H -0.7 4.3 -1.4
H -2.1 3.3 -1.0
H -1.0 0.9 1.7
H -0.5 -1.6 3.4
H -1.2 0.0 4.0

Product (Å), 0.71 eV from the start
C 1.4 -2.3 0.0
C 2.6 -1.6 -0.5
C 2.7 -1.1 -1.7
N -0.4 -0.5 -0.4
C -1.4 0.6 -0.8
S -0.6 2.2 -0.8
C -2.0 3.1 -1.3
C -0.1 -0.6 0.8
O 0.8 -1.6 1.1
C -0.6 0.1 2.0
C -0.3 -0.2 3.2
H 0.7 -2.5 -0.7
H 1.7 -3.3 0.5
H 3.4 -1.4 0.2
H 3.5 -0.6 -2.1
H 1.8 -1.3 -2.4
H -1.8 0.3 -1.8
H -2.2 0.6 -0.1
H -2.4 2.8 -2.3
H -1.8 4.2 -1.4
H -2.9 3.0 -0.6
H -1.3 0.9 1.8
H 0.4 -1.1 3.4
H -0.7 0.3 4.0

Bond lengths, start to saddle to product (Å; atoms in order): C3-N4 1.46, 1.95, 3.42; C1-O9 3.38, 1.77, 1.44